Calculated start, saddle point and product (electronic energies, gas phase; from a machine-learned potential, ±0.8 kcal/mol)

CC/N=C(\Cl)C(OC)C(=N)O → CC/N=C(\Cl)C(OC)C(N)=O ([1,3] hydrogen shift)

22
reactant, positions in Å
C 0.887 1.516 2.612
C 0.194 0.177 2.407
N 0.270 -0.197 1.006
C -0.622 0.108 0.189
Cl -2.109 0.985 0.595
C -0.528 -0.251 -1.292
O 0.074 -1.490 -1.503
C -0.715 -2.571 -1.042
C 0.314 0.783 -2.012
N 1.377 0.582 -2.655
O -0.224 2.013 -1.892
H 1.917 1.468 2.264
H 0.887 1.780 3.668
H 0.371 2.299 2.058
H 0.701 -0.598 2.977
H -0.845 0.232 2.739
H -1.541 -0.224 -1.709
H -1.701 -2.560 -1.515
H -0.830 -2.539 0.042
H -0.190 -3.478 -1.321
H 1.616 -0.405 -2.619
H 0.370 2.610 -2.363

22
transition state, 35.5 kcal/mol above the reactant
C 0.807 1.507 2.641
C 0.124 0.162 2.450
N 0.196 -0.223 1.051
C -0.686 0.108 0.232
Cl -2.147 1.022 0.620
C -0.586 -0.237 -1.252
O 0.084 -1.435 -1.495
C -0.648 -2.567 -1.058
C 0.177 0.855 -1.941
N 1.261 0.754 -2.643
O -0.177 2.090 -1.901
H 1.837 1.463 2.290
H 0.810 1.779 3.695
H 0.286 2.282 2.082
H 0.639 -0.606 3.023
H -0.914 0.213 2.787
H -1.602 -0.253 -1.663
H -1.633 -2.596 -1.529
H -0.761 -2.566 0.027
H -0.078 -3.440 -1.358
H 1.748 -0.115 -2.799
H 0.936 2.041 -2.625

22
product, -12.5 kcal/mol relative to the reactant
C 0.782 1.493 2.690
C 0.109 0.151 2.446
N 0.181 -0.178 1.032
C -0.729 0.139 0.236
Cl -2.224 0.966 0.683
C -0.638 -0.156 -1.255
O 0.089 -1.319 -1.527
C -0.572 -2.496 -1.098
C 0.037 1.044 -1.931
N 1.165 0.747 -2.602
O -0.448 2.154 -1.841
H 1.813 1.470 2.342
H 0.777 1.724 3.754
H 0.255 2.284 2.160
H 0.635 -0.635 2.985
H -0.927 0.178 2.789
H -1.655 -0.223 -1.655
H -1.561 -2.569 -1.559
H -0.673 -2.513 -0.013
H 0.039 -3.334 -1.418
H 1.528 -0.187 -2.575
H 1.686 1.498 -3.012

Changing bonds at start, saddle and product (Å; atoms numbered as listed): O11-H22 0.96, 1.33, 2.52; N10-H22 2.28, 1.33, 1.00